Computed reactant, transition state and product (gas phase, no zero-point energy; ±0.7 kcal/mol)

O=C(O)CC(=O)OP(=O)(O)O → O=C(/C=C(\[O-])O)O[P+](O)(O)O ([1,5] hydrogen shift)

Start (Å)
C 1.5 0.1 0.5
C 1.2 0.0 -1.0
O 2.0 -0.4 -1.8
O -0.0 0.5 -1.4
P -1.3 0.9 -0.6
O -1.0 1.5 0.7
O -2.2 -0.4 -0.7
O -2.0 1.9 -1.7
C 0.7 -0.9 1.3
O -0.3 -1.6 0.8
O 1.1 -1.1 2.5
H 2.5 -0.1 0.7
H 1.2 1.0 0.9
H -1.8 -1.1 -0.2
H -2.3 1.4 -2.5
H 0.5 -1.7 3.0

Saddle point (Å), 27.1 kcal/mol above the start
C 1.4 -0.0 0.5
C 1.4 0.1 -0.9
O 2.2 0.3 -1.7
O 0.0 0.1 -1.5
P -1.2 0.8 -0.7
O -0.7 1.6 0.5
O -2.3 -0.3 -0.5
O -1.9 1.8 -1.7
C 0.7 -1.0 1.2
O -0.4 -1.5 0.9
O 1.3 -1.4 2.3
H 2.4 0.2 0.9
H 0.3 1.1 0.7
H -1.8 -1.0 0.0
H -2.5 1.4 -2.3
H 0.7 -2.1 2.8

Product (Å), 24.8 kcal/mol from the start
C 1.6 -0.2 0.5
C 1.5 0.2 -0.9
O 2.2 0.7 -1.6
O -0.0 0.1 -1.4
P -1.2 0.8 -0.8
O -0.7 1.7 0.4
O -2.3 -0.3 -0.4
O -1.9 1.8 -1.8
C 0.7 -1.1 1.2
O -0.5 -1.5 0.9
O 1.3 -1.6 2.3
H 2.6 -0.1 0.9
H 0.1 1.3 0.8
H -1.8 -1.0 0.1
H -2.5 1.4 -2.4
H 0.6 -2.1 2.7

Changing bonds at start, saddle and product (Å; atoms numbered as listed): C1–H13 1.09, 1.56, 2.17; O6–H13 2.31, 1.12, 0.98


N#CCCO/C=C/CN → C=CC#N.NCCC=O

Start (Å)
C -0.4 1.2 -1.0
C -0.9 0.1 -0.5
O -1.7 0.2 0.7
C -1.6 -0.9 1.5
C 0.5 1.1 -2.2
N 1.9 1.4 -1.8
C -0.3 -0.8 2.4
C 0.9 -1.1 1.6
N 1.8 -1.3 0.9
H -0.4 2.2 -0.5
H -0.8 -0.9 -0.9
H -2.5 -0.9 2.2
H -1.6 -1.8 1.0
H 0.4 0.1 -2.6
H 0.2 1.8 -2.9
H 2.5 1.3 -2.6
H 2.2 0.7 -1.1
H -0.4 -1.6 3.2
H -0.3 0.2 2.8

Saddle point (Å), 46.5 kcal/mol above the start
C -0.5 0.9 -0.6
C -1.4 -0.1 -0.9
O -2.3 -0.5 -0.0
C -1.4 -1.2 1.5
C 0.6 1.3 -1.5
N 1.8 1.5 -0.7
C -0.1 -0.7 1.6
C 1.0 -1.6 1.2
N 1.8 -2.2 0.8
H -0.8 1.7 0.1
H -1.2 -0.7 -1.7
H -2.2 -0.7 2.2
H -1.6 -2.2 1.2
H 0.7 0.5 -2.3
H 0.4 2.3 -2.0
H 2.6 1.9 -1.3
H 2.2 0.6 -0.4
H 0.2 -0.0 2.4
H -0.1 0.1 0.5

Product (Å), 2.0 kcal/mol from the start
C 0.5 0.6 -0.8
C -0.7 -0.4 -0.9
O -1.8 -0.2 -0.5
C -2.3 -0.6 2.8
C 0.9 1.0 -2.2
N 2.1 1.9 -2.1
C -1.1 -1.2 3.1
C -0.1 -1.6 2.2
N 0.8 -1.8 1.5
H 0.2 1.4 -0.2
H -0.5 -1.3 -1.5
H -3.0 -0.4 3.5
H -2.4 -0.4 1.7
H 1.1 0.2 -2.9
H 0.2 1.7 -2.7
H 2.4 2.2 -3.0
H 2.9 1.3 -1.7
H -1.0 -1.5 4.2
H 1.3 0.0 -0.3

Changing bonds at start, saddle and product (Å; atoms numbered as listed): O3–C4 1.41, 1.91, 3.29; C7–H19 1.09, 1.37, 4.44; C1–H19 3.93, 1.41, 1.09